Lowest calculated barriers found (electronic energies, gas phase; machine-learned potential, ±1.5 kJ/mol)

Reactant: CSNNS
Product: CS[NH2+]N[S-]
Barrier: 146 kJ/mol
Reaction energy: 119 kJ/mol

Reactant: CSNNS
Product: CS(=N)SN
Barrier: 259 kJ/mol
Reaction energy: -37 kJ/mol